Lowest calculated barriers found (electronic energies, gas phase; reactants and products apart)

Start: C#CC/C=C\NC(C=C)C(C)=O
- C#CCC(C=N)C/C=C/C(C)=O: barrier 163 ± 4 kJ/mol, ΔE = -44 ± 4 kJ/mol  ([3,3] sigmatropic shift)
- C#CCC(C=N)C/C=C\C(C)=O: barrier 176 ± 4 kJ/mol, ΔE = -38 ± 4 kJ/mol  ([3,3] sigmatropic shift)
- C#CC/C=C\N/C=C\C.C=C=O: barrier 301 ± 4 kJ/mol, ΔE = 98 ± 4 kJ/mol  (loss of ketene)

---

Start: C=CO/C(CN)=C(/C)O
- CC(=O)[C@]1(CN)O[C@@H]1C: barrier 152 ± 3 kJ/mol, ΔE = -43 ± 3 kJ/mol
- C=C.CC(=O)C(=O)CN: barrier 273 ± 9 kJ/mol, ΔE = -7 ± 3 kJ/mol  (loss of ethylene)
- C=COC(CN)C(C)=O: barrier 316 ± 3 kJ/mol, ΔE = -47 ± 3 kJ/mol

---

Start: CC(=C\O)/C(/C=N\CCl)=C\F
- C=N/C=C(/C(C)=C/O)C(F)Cl: barrier 137 ± 3 kJ/mol, ΔE = -24 ± 3 kJ/mol  ([1,5] shift of a group)

---

Start: C=C[C@H](N/C=C/C(N)=O)[C@H]1CO1
- C=C[C@H](N/C=C/C(=N)O)[C@H]1CO1: barrier 205 ± 4 kJ/mol, ΔE = 47 ± 4 kJ/mol  ([1,3] hydrogen shift)
- C=C/C=C1/CO1.N=CCC(N)=O: barrier 272 ± 4 kJ/mol, ΔE = 96 ± 4 kJ/mol
- C=C[C@H](/N=C/CC(=N)O)[C@H]1CO1: barrier 284 ± 4 kJ/mol, ΔE = 49 ± 4 kJ/mol

---

Start: C=C([SiH3])SC.N=C/C(Cl)=C\N
- CSC([SiH3])CC(Cl)(C=N)C=N: barrier 131 ± 3 kJ/mol, ΔE = -58 ± 3 kJ/mol  (addition)
- C=C([SiH2]N/C=C(\Cl)CN)SC: barrier 218 ± 3 kJ/mol, ΔE = -147 ± 3 kJ/mol  (addition)

---

Start: O[BH2-]/[NH+]=C/CC1CO1
- [O-]B[NH2+]CCC1CO1: barrier 217 ± 3 kJ/mol, ΔE = -57 ± 2 kJ/mol
- O[BH2-]/[NH+]=C/C=C/CO: barrier 236 ± 2 kJ/mol, ΔE = -55 ± 2 kJ/mol
- CC(=O)C/C=[NH+]/[BH2-]O: barrier 265 ± 9 kJ/mol, ΔE = -119 ± 2 kJ/mol
- C=C[NH+]([BH2-]O)CC=O: barrier 284 ± 3 kJ/mol, ΔE = -26 ± 2 kJ/mol
- O[BH2-][NH+]1CC2CC1O2: barrier 326 ± 3 kJ/mol, ΔE = 8 ± 2 kJ/mol